Calculated reactions, lowest barriers found (gas phase, no zero-point energy; products apart; ±3 kJ/mol)

{
 "reactant": "COP(=O)(OC)OC[SiH3]",
 "reactions_kj_mol": [
  {
   "product": "COP1(OC)(O[SiH3])CO1",
   "reaction_energy": 90,
   "barrier": 150
  },
  {
   "product": "CO[PH]1(OC)OC[SiH2]O1",
   "reaction_energy": 37,
   "barrier": 157
  },
  {
   "product": "C=[SiH2].COP(=O)(O)OC",
   "reaction_energy": 113,
   "barrier": 241
  },
  {
   "product": "COP1(O)(OC[SiH3])CO1",
   "reaction_energy": 202,
   "barrier": 286
  }
 ]
}


{
 "reactant": "CC1=CC1N(C)O",
 "reactions_kj_mol": [
  {
   "product": "C=C(C)/C=[N+](/C)[O-]",
   "reaction_energy": -155,
   "barrier": 99
  },
  {
   "product": "C=NC1C=C1C.O",
   "reaction_energy": -95,
   "barrier": 236,
   "type": "loss of water"
  }
 ]
}